Calculated reactions, lowest barriers found (gas phase, no zero-point energy; products apart; closed-shell steps only; machine-learned potential)

**CN1COCC(N)C1**
→ CN1CO[CH-]C([NH3+])C1: ΔE 70.7 ± 0.6 kcal/mol; activation energy 73.3 ± 0.6 kcal/mol  ([1,3] hydrogen shift)
→ CN1C=CCOC1.N: ΔE 13.6 ± 0.6 kcal/mol; activation energy 76.4 ± 0.6 kcal/mol  (loss of ammonia)
→ CN(C)COCC=N: ΔE 18.9 ± 0.6 kcal/mol; activation energy 106.2 ± 0.6 kcal/mol

* * *

**CC1=C(Cl)CCNC1**
→ C=C(C)C(=C)Cl.C=N: ΔE 37.0 ± 0.6 kcal/mol; activation energy 58.1 ± 0.6 kcal/mol  (retro-[4+2] cycloaddition)
→ C=C/C(Cl)=C(/C)CN: ΔE 15.1 ± 0.6 kcal/mol; activation energy 66.7 ± 0.6 kcal/mol
→ C=NCC(C)C(=C)Cl: ΔE 18.4 ± 0.6 kcal/mol; activation energy 74.9 ± 0.6 kcal/mol
→ C=NCC/C(Cl)=C/C: ΔE 16.9 ± 0.6 kcal/mol; activation energy 98.2 ± 2.1 kcal/mol

* * *

**C=C1CSN(N)C1(C)CC=N**
→ C=CNCC1=C(C)N(N)SC1: ΔE 2.9 ± 0.8 kcal/mol; activation energy 40.3 ± 0.8 kcal/mol  ([3,3] sigmatropic shift)
→ C=C(C[S-])C(C)(CC=N)N=[NH2+]: ΔE 31.4 ± 0.8 kcal/mol; activation energy 47.2 ± 2.2 kcal/mol  (ring opening)
→ C=C1CSN2N[C@H](N)C[C@]12C: ΔE -13.5 ± 0.8 kcal/mol; activation energy 47.7 ± 0.8 kcal/mol
→ C=C(CSNN)/C(C)=C/C=N: ΔE 7.4 ± 0.8 kcal/mol; activation energy 63.4 ± 0.8 kcal/mol